Computed activation energies (gas phase, no zero-point energy; machine-learned potential)

N#CC#C[C@]1(O)[O:1][C@@H:2]1[OH:3]>>N#CC#CC(O)([OH:1])[CH:2]=[O:3]
broken O1–C2, O3–H4; formed O1–H4
barrier 1.48 ± 0.03 eV

N#CC#C[C@@:1]1([OH:2])[C@@H](O)[O:3]1>>N#CC#C[C:1](C(O)[OH:3])=[O:2]
broken C1–O3, O2–H4; formed O3–H4
barrier 1.50 ± 0.03 eV

N#C[C:1]#C[C@@:2]1(O)O[C@H:3]1[OH:4]>>N#C[CH:1]=C=[C:2](O)O[CH:3]=[O:4]
broken C2–C3, O4–H5; formed C1–H5
barrier 1.65 ± 0.03 eV

N#CC#[C:1][C@@:2]1(O)[O:3][C@H:4]1[OH:5]>>N#CC#[CH:1].O[C:2](=[O:3])[CH:4]=[O:5]
broken C1–C2, O3–C4, O5–H6; formed C1–H6
barrier 1.80 ± 0.03 eV

N#C[C:1]#C[C@@:2]1(O)[O:3][C@H:4]1[OH:5]>>N#C[C:1](=C=[C:2](O)[CH:4]=[O:3])[OH:5]
broken C2–O3, C4–O5; formed C1–O5
barrier 2.52 ± 0.03 eV

N=C=[C:1]1C(Cl)=C[C:2]12C[SiH2]2>>N=C=[C:1]=C(Cl)/C=[C:2]1/C[SiH2]1
broken C1–C2
barrier 1.58 ± 0.03 eV

N=[C:1]=C1C(Cl)=C[C:2]12C[SiH2:3]2>>N=[C:1]1C2=[C:2](C=C2Cl)C[SiH2:3]1
broken C2–Si3; formed C1–Si3
barrier 1.64 ± 0.03 eV

N=[C:1]=C1C(Cl)=C[C:2]12[SiH2][CH2:3]2>>N=[C:1]1C2=[C:2](C=C2Cl)[SiH2][CH2:3]1
broken C2–C3; formed C1–C3
barrier 1.85 ± 0.09 eV

ClC1=C[C:3]2([SiH2][CH2:4]2)[C:2]1=C=[NH:1]>>Cl/C(=C/[C:3]1=[CH:4][SiH2]1)[C:2]#C[NH2:1]
broken C2–C3, C4–H5; formed N1–H5
barrier 2.24 ± 0.03 eV

ClC1=C[C:2]2([SiH2][CH2:3]2)C1=C=[NH:1]>>ClC1=C[C:2]([SiH2][CH3:3])=C1C#[N:1]
broken N1–H4, C2–C3; formed C3–H4
barrier 2.54 ± 0.09 eV